Lowest calculated barriers found (gas phase, electronic energies; products apart; ±1.5 kJ/mol)

reaction, reaction energy, barrier (kJ/mol)
C=C1CCCC(O)C1=O>>C=C1CCC[C@@H]2O[C@]12O,+83,223
C=C1CCCC(O)C1=O>>CC(=C=O)CCCC=O,+74,230
C=C1CCCC(O)C1=O>>CC(=C=O)CC/C=C/O,+113,299
C=C1CCCC(O)C1=O>>CC1=C(O)C(=O)CCC1,-52,301
C=C1CCCC(O)C1=O>>CC(=C=O)CC/C=C\O,+113,318
C=C1CCCC(O)C1=O>>C=C1CCC=CC1=O.O,+46,323
C=C1CCCC(O)C1=O>>C=C(C=O)CC/C=C/O,+100,327